Reactions found by calculation (gas phase, electronic energies; relative to separate molecules; machine-learned potential)

C1=[CH:2]C[CH:3]=C1.FC[CH2:1]Br → FC[C@@H:1](Br)[C@@H:2]1C=C[CH2:3]C1 (addition): broken C1-H4; formed C1-C2, H4-C3; barrier 213 ± 3 kJ/mol; energy change -87 ± 3 kJ/mol

C1=[CH:2]C[CH:3]=C1.F[CH2:1]CBr → F[C@H:1](CBr)[C@H:2]1C=C[CH2:3]C1 (addition): broken C1-H4; formed C1-C2, H4-C3; barrier 231 ± 9 kJ/mol; energy change -94 ± 3 kJ/mol

C1=[CH:2]C[CH:3]=C1.F[CH2:1]CBr → F[C@@H:1](CBr)[C@H:2]1C=C[CH2:3]C1 (addition): broken C1-H4; formed C1-C2, H4-C3; barrier 237 ± 3 kJ/mol; energy change -91 ± 3 kJ/mol

C1=C[CH:2]=[CH:3]C1.FC[CH2:1]Br → FC[CH:1](Br)[CH:3]1CC=C[CH2:2]1 (addition): broken C1-H4; formed C1-C3, H4-C2; barrier 365 ± 3 kJ/mol; energy change -90 ± 3 kJ/mol